Calculated reactions, lowest barriers found (gas phase, no zero-point energy; machine-learned potential, ±2 kJ/mol)

Reactant: C=C1/C(=C(\C)N)C1Br
Product: C=C(N)C1=C(C)C1Br
Reaction energy: -7 kJ/mol
Barrier: 176 kJ/mol

Reactant: C=C1/C(=C(\C)N)C1Br
Product: C=C=C(CBr)C(C)=N
Reaction energy: -65 kJ/mol
Barrier: 255 kJ/mol